Isomers, calculated energies in kcal/mol (electronic energies, gas phase; best shapes found; from a machine-learned potential, ±0.6 kcal/mol)

C=C/C=C/N=C/N  0.0
C=C/C=C\N=C/N  2.9
C/C=C/C=N\C=N  6.1
C=CC(C=N)C=N  12.3
NC1=N[C@H]2CC[C@@H]12  14.6
C=C[C@@H]1C=N[C@H]1N  21.1
C[C@@H]1[C@@H]2N=C(N)[C@H]12  26.2

CC(O)(CO)CNC=O  0.0
CC(O)(CN)COC=O  6.4
C[C@@]1(CN)CO[C@H](O)O1  12.0

C=C=C(C=C)SC(=O)/C=C\C  0.0
C=C1/C(=C/C)[C@@]23OCC[C@]12S3  9.4
C=C1/C(=C\C)[C@@]23OCC[C@]12S3  10.3
C/C=C1\CC#CCCOC1=S  11.5
C=C=CCCOC(=S)C#CC  25.2
C=C=C1CCOC(=C=CC)S1  26.0
C=C1C(C)[C-]2[S+]3C14CCOC234  38.7
C#CC(=S)CCOC=C=CC  41.3
C=C=C(S)CCOC#CC=C  49.9

O=C1CCC(Br)C1  0.0
O=C1CC(CBr)C1  20.4
C=CCC(=O)CBr  21.5
CC(C=C=O)CBr  21.7
OC1=CC(CBr)C1  33.8